[3+2] cycloaddition: 6 computed examples (gas phase, electronic energies; relative to the pair in contact)

reaction energy, barrier in kJ/mol
N=CCCc1ccccc1.[N-]=[N+]=[N-] | N=CCCC1=CC=C[C@@H]2N=N[N-][C@H]12 | 125 ± 4 | 182 ± 4
C=CCCC=N.[N-]=[N+]=[N-] | C=CCCC1[N-]N=NN1 | 73 ± 3 | 132 ± 3
C=CCCC=N.[N-]=[N+]=[N-] | N=CCCC1C[N-]N=N1 | 6 ± 3 | 125 ± 3
N=CCC(N)=O.[N-]=[N+]=[N-] | NC(=O)CC1N=N[N-]N1 | 87 ± 3 | 149 ± 3
CC(=N)P(C)C.[N-]=[N+]=[N-] | CP(C)C1(C)[N-]N=NN1 | 70 ± 3 | 128 ± 3
CC=N.[N-]=[N+]=[N-] | CC1N=N[N-]N1 | 81 ± 2 | 136 ± 2